Easiest reactions found, calculated (electronic energies, gas phase; reactants and products apart; from a machine-learned potential, ±0.5 kcal/mol)

C#CC=N.O=CO

| product | barrier (kcal/mol) | reaction energy (kcal/mol) | kind |
|---|---|---|---|
| NC=C=COC=O | 31 | -11 | addition |
| C=C(C=N)OC=O | 31 | -29 | addition |
| N=C/C=C/OC=O | 32 | -31 | addition |
| C#CC(N)OC=O | 34 | -12 | addition |
| OC1NC=C=CO1 | 37 | +19 | [4+2] cycloaddition |
| N=C=C=CC(O)O | 46 | +5 | addition |
| NC=C=CC(=O)O | 51 | -28 | addition |

CSC=N.O=CO

| product | barrier (kcal/mol) | reaction energy (kcal/mol) | kind |
|---|---|---|---|
| CSC(N)OC=O | 8 | -9 | addition |
| CS/C=N/C(O)O | 43 | -1 | addition |

N=CC1CCC1.O=CO

| product | barrier (kcal/mol) | reaction energy (kcal/mol) | kind |
|---|---|---|---|
| NC(OC=O)C1CCC1 | 6 | -16 | addition |
| O=CNC(O)C1CCC1 | 44 | -19 |  |
| NC(O)C1CCC1.[C-]#[O+] | 48 | -4 |  |
| N=CCCCCOC=O | 73 | -19 |  |
| N=C[C@@H]1CC[C@@H]1C=O.O | 82 | +8 |  |